Calculated relative energies of isomers, kJ/mol (electronic energies, gas phase; best shapes found)

isomer,energy
Cc1ccc(C(=O)O)o1,0
CC1=CCC(=O)C(=O)O1,75 ± 2
CC#CCC(=O)C(=O)O,147 ± 2
CC#CCC1(O)OC1=O,265 ± 2
C=C=C(C)OC(O)=C=O,380 ± 2

isomer,energy
C=C(C)/N=C/Cl,0
CC1=NC(Cl)C1,10 ± 2
CC1(Cl)CC=N1,22 ± 2
C=C1CC(Cl)N1,27 ± 2

isomer,energy
O=C(F)C(O)P,0
O=CC(O)(F)P,51 ± 2
O[C@H]1P[C@@]1(O)F,106 ± 2
OC=[PH]=C(O)F,278 ± 2

isomer,energy
CCC1(Br)CNC1,0
BrCCC1CNC1,13 ± 2
BrCC[C-]1C[NH2+]C1,276 ± 2

isomer,energy
C[Si@]1(S)CCN[C@H]1/C=C(/N)S,0
C[Si@]1([C@@](N)(S)C=S)CCNC1,98 ± 3
C[Si@]12CCN[C@H]1[C@@H](S)[C@]2(N)S,107 ± 3
C[Si@]12CCN[C@H]1[C@@H](S)[C@]2([NH3+])[S-],159 ± 3
C=[Si]1CCN[C@H]1[C@@H](S)[C@H](N)S,219 ± 3

isomer,energy
C/C=C(C)/C(C)=C(/C)CC,0
C/C=C(\C)C(C)/C(C)=C/C,1 ± 2
CC[C@]1(C)C(C)=C(C)[C@@H]1C,9 ± 2
C=CC(C)(CC)/C(C)=C/C,20 ± 2
C=C=C(C)[C@H](C)[C@H](C)CC,60 ± 2